[3+2] cycloaddition, calculated (electronic energies, gas phase; relative to separate molecules)

barrier in kJ/mol
C#[N+][O-].C=C/C=C/C(C)(C)C>>CC(C)(C)/C=C/C1C=NOC1  68 ± 3
C=C(C)C=O.C=[N+]=[N-]>>C=C(C)C1N=NCO1  84 ± 2
C#[N+][O-].C=C/C=C/C(C)=O>>C=C/C=C/C1(C)OC=NO1  65 ± 3
C/C=C/c1ccncc1.O=[O+][O-]>>C/C=C/[C@]12C=CN=C[C@H]1OOO2  56 ± 4
C=C(C)c1ccc([N+](=O)[O-])cc1.C=[N+]=[N-]>>C=C(C)C1=CC=C([N+](=O)[O-])[C@H]2CN=N[C@@H]12  89 ± 4
C=C/C=C/C.C=[N+](C)[O-]>>C=C[C@H]1ON(C)C[C@@H]1C  64 ± 3
C=C/C=C/C(C)=O.C=[N+](C)[O-]>>C=C/C=C/C1(C)OCN(C)O1  57 ± 3
C=C/C=C/CF.C=[N+](C)[O-]>>C=C[C@H]1CN(C)O[C@@H]1CF  53 ± 3
C/C=C\C=O.O=[O+][O-]>>C[C@H]1OOO[C@H]1C=O  18 ± 1
C=C/C=C/N.CN=[N+]=[N-]>>C=C[C@H]1N=NN(C)[C@@H]1N  90 ± 3
C=C(C)C(F)(F)F.C=[O+][O-]>>CC1(C(F)(F)F)CCOO1  -2 ± 3
C=C/C=C\C#N.O=[O+][O-]>>N#C/C=C\C1COOO1  19 ± 3
C=C/C=C\c1ccco1.C=[O+][O-]>>C=C[C@H]1COO[C@H]1c1ccco1  -6 ± 2
C=C/C=C\Cl.C=[O+][O-]>>Cl/C=C\C1CCOO1  1 ± 2
C#[N+][O-].C/C=C\Cl>>C[C@H]1ON=C[C@H]1Cl  61 ± 2
C=C(C)CC#N.O=[O+][O-]>>CC1(CC#N)COOO1  17 ± 3
C=C/C=C\C(=O)O.C=[N+]=[N-]>>C=C/C=C\C1(O)CN=NO1  130 ± 3
C#[N+][O-].C=C/C=C\C>>C/C=C\C1CC=NO1  61 ± 2
C=CC.C=[N+]=[N-]>>CC1CN=NC1  68 ± 2
C=C/C=C/S(C)=O.C=[N+](C)[O-]>>CN1CCC(/C=C/S(C)=O)O1  47 ± 3
C=C/C=C/N.CN=[N+]=[N-]>>CN1CC(/C=C/N)N=N1  96 ± 3
C=C/C=C/CC(C)=O.C=[N+](C)[O-]>>C=C[C@H]1CN(C)O[C@@H]1CC(C)=O  57 ± 4
C=C/C=C/c1ccc(Cl)cc1.[N-]=[N+]=N>>C=C/C=C/[C@]12C=CC(Cl)=C[C@H]1N=NN2  180 ± 4
C=C/C=C\C(=O)O.C=[N+]=[N-]>>O=C(O)/C=C\C1CCN=N1  70 ± 3
C#[N+][O-].C=C/C=C\F>>C=C[C@H]1ON=C[C@H]1F  72 ± 2